Computed barriers for different R in [R]C=C=C with dimethylborane (addition) (gas phase, no zero-point energy; relative to separate molecules; lowest routes found; ±2 kJ/mol)

R = nitro: C=C=C[N+](=O)[O-].CBC → C=CC(B(C)C)[N+](=O)[O-]

| R | barrier (kJ/mol) | reaction energy (kJ/mol) |
|---|---|---|
| vinyl | 26 | -167 |
| nitro | 19 | -212 |
| H | 12 | -187 |
| cyclobutyl | 12 | -179 |
| hydroxy | 25 | -180 |
| ethynyl | 21 | -187 |